Lowest calculated barriers found (gas phase, electronic energies; reactants and products apart; ±0.8 kcal/mol)

product, reaction energy, barrier (kcal/mol)

Reactions of C/C=N/C(=O)F.NC(N)(N)CO
CC=N.NC(N)(N)COC(=O)F	-3.4	38.9
C[C@H](/N=C(\O)F)[C@@H](O)C(N)(N)N	-14.6	47.2  (addition)